Calculated relative energies of isomers, kcal/mol (gas phase, electronic energies; best shapes found; from a machine-learned potential, ±0.6 kcal/mol)

C=C(F)C(F)O/N=C(\C)F  0.0
C=C(F)N1C[C@@H](F)[C@@H](F)O1  3.5
CC(F)(C/C(F)=C/F)N=O  15.3

CC1(N)COCCS1  0.0
CC(=N)CSCCO  4.6
C=CSC(C)(N)CO  13.2
CC(=N)COCCS  16.0

ClC12CCCN=C1CCO2  0.0
COC1(Cl)CC=CN=C1C  16.7
C=C1N=CCCC1(Cl)OC  18.2
C=C1N[C]CCC1(Cl)OC  55.8

C/C=C\CP(C)(C)=O  0.0
C[C@@H]1C[C@H]1P(C)(C)=O  4.2
C/C=C\C=P(C)(C)O  32.1
CP1(C)(O)CC=CC1  36.7
C=P(C)(O)C/C=C\C  36.8
CC1C=C[PH](C)(C)O1  42.2
CC1OP2(C)(C)CC12  57.7
C/C=C1\CP1(C)(C)O  60.5

COC1(NOC=O)CC1  0.0
CO/C(CCC=O)=[NH+]/[O-]  2.6
CO[C@@]12C[C@@H]1[C@@H](O)ON2  5.3

C[C@@](O)(C=S)[C@@]1(N)CCO1  0.0
C[C@]1(C=S)O[C@]1(N)CCO  4.8
C[C@@]1([C@@]2(N)CCO2)O[C@@H]1S  11.1